Computed barriers and reaction energies (gas phase, no zero-point energy; relative to separate molecules; products apart, ions in contact; closed-shell steps only)

CCC[C:1](=O)[S:2]C.O[NH2:3] → CCC[C:1](=O)[NH:3]O.C[SH:2] (exchange): broken C1-S2, N3-H4; formed C1-N3, S2-H4; activation energy 32.0 ± 0.6 kcal/mol   energy change -3.0 ± 0.6 kcal/mol

CCC[C:1](=O)[S:2]C.N[OH:3] → CCC[C:1](=O)[O:3]N.C[SH:2] (exchange): broken C1-S2, O3-H4; formed C1-O3, S2-H4; activation energy 35.6 ± 0.6 kcal/mol   energy change -3.5 ± 0.6 kcal/mol

CN(C)[C:1](CO)([OH:2])[Cl:3] → CN(C)[C:1](CO)=[O:2].[ClH:3] (loss of hydrogen chloride): broken C1-Cl3, O2-H4; formed Cl3-H4; activation energy 5.7 ± 0.6 kcal/mol   energy change -4.8 ± 0.6 kcal/mol

C1=[N:4]SC[CH:3]1[CH2:2][OH:1] → C1=[CH:3]CS[NH:4]1.[O:1]=[CH2:2] (loss of formaldehyde): broken O1-H5, C2-C3; formed N4-H5; activation energy 50.2 ± 0.5 kcal/mol   energy change +30.7 ± 0.5 kcal/mol

C1=NSC[CH:3]1[CH2:2][OH:1] → C1=NSC[C:3]1=[CH2:2].[OH2:1] (loss of water): broken O1-C2, C3-H4; formed O1-H4; activation energy 67.3 ± 0.5 kcal/mol   energy change +7.8 ± 0.5 kcal/mol

C1S[N:3]=[CH:2]C1C[OH:1] → C1S[NH:3][C@H:2]2[C@@H]1C[O:1]2 (rearrangement): broken O1-H4; formed O1-C2, N3-H4; activation energy 67.5 ± 0.5 kcal/mol   energy change +15.2 ± 0.5 kcal/mol

OC[CH:1]1C=N[S:2][CH2:3]1 → OC/[C:1](=C/N=[S:2])[CH3:3] (rearrangement): broken C1-H4, S2-C3; formed C3-H4; activation energy 82.3 ± 0.5 kcal/mol   energy change +29.7 ± 2.1 kcal/mol

C1=NSC[CH:3]1[CH2:2][OH:1] → C1=NSC[CH2:3]1.[O:1]=[CH2:2] (loss of formaldehyde): broken O1-H4, C2-C3; formed C3-H4; activation energy 94.4 ± 0.5 kcal/mol   energy change +19.4 ± 0.5 kcal/mol

C/C(=C/C(N)=[N:3]/C(=O)F)[O:2][CH3:1] → CC(/C=C(/N)[N:3](C(=O)F)[CH3:1])=[O:2] ([1,5] shift of a group): broken C1-O2; formed C1-N3; activation energy 59.1 ± 0.8 kcal/mol   energy change -3.9 ± 0.8 kcal/mol

C/[C:2](=C/C(N)=[N:3]/C(=O)F)O[CH3:1] → C[C:2]1(/C=C(/N)[NH:3]C(=O)F)O[CH2:1]1 (rearrangement): broken C1-H4; formed C1-C2, N3-H4; activation energy 69.5 ± 0.8 kcal/mol   energy change +13.0 ± 0.8 kcal/mol

CO/[C:1](C)=[CH:2]\C([NH2:3])=[N:4]\C(=O)F → CO[C:1]1(C)[CH2:2]C(=[NH:3])[N:4]1C(=O)F (rearrangement): broken N3-H5; formed C1-N4, C2-H5; activation energy 70.9 ± 0.8 kcal/mol   energy change +10.7 ± 0.8 kcal/mol

CO/C([CH3:1])=[CH:2]\C(N)=N\C(=O)F → COC(=[CH2:1])[CH2:2]/C(N)=N/C(=O)F ([1,3] hydrogen shift): broken C1-H3; formed C2-H3; activation energy 77.2 ± 0.8 kcal/mol   energy change +1.6 ± 0.8 kcal/mol

C[O:1]/C(=C\C(N)=N\C(=O)F)[CH3:2] → C[OH+:1]C(/C=C(N)\N=C(\[O-])F)=[CH2:2] ([1,3] hydrogen shift): broken C2-H3; formed O1-H3; activation energy 84.8 ± 0.8 kcal/mol   energy change +71.1 ± 0.8 kcal/mol

C/[C:3](=C/C(N)=N/C(=O)F)[O:2][CH3:1] → C/[CH:3]=C/C(N)=N/C(=O)F.[CH2:1]=[O:2] (loss of formaldehyde): broken C1-H4, O2-C3; formed C3-H4; activation energy 88.0 ± 2.1 kcal/mol   energy change +15.5 ± 0.8 kcal/mol

C[S+](C)[CH2-:2].O=CC[SH:1] → C[S+](C)[CH3:2].O=CC[S-:1] (hydrogen transfer between molecules): broken S1-H3; formed H3-C2; activation energy -5.6 ± 0.6 kcal/mol   energy change -23.6 ± 0.6 kcal/mol

C[S+](C)[CH2-:2].O=[CH:1]CS → C[S+](C)[CH2:2][CH:1]([O-])CS (addition): formed C1-C2; activation energy -2.1 ± 0.6 kcal/mol   energy change -20.8 ± 0.6 kcal/mol

C[S+](C)[CH2-:2].O=C[CH2:1]S → C[S+](C)[CH3:2].[O-]/C=[CH:1]/S (hydrogen transfer between molecules): broken C1-H3; formed H3-C2; activation energy 8.6 ± 0.6 kcal/mol   energy change -8.1 ± 0.6 kcal/mol

O=CC[SH:1].[CH2-][S+:2](C)[CH3:3] → [CH2-][S+:2](C)[S:1]CC=O.[CH4:3] (exchange): broken S1-H4, S2-C3; formed S1-S2, H4-C3; activation energy 35.9 ± 0.6 kcal/mol   energy change -16.2 ± 0.6 kcal/mol

O=[CH:1]CS.[CH2-][S+:2](C)[CH3:3] → C=[S+:2]C.[O-][CH:1](CS)[CH3:3] (substitution at carbon): broken S2-C3; formed C1-C3; activation energy 38.0 ± 2.1 kcal/mol   energy change +20.9 ± 2.1 kcal/mol

SC[CH:1]=[O:2].[CH2-][S+:3](C)[CH3:4] → [CH2-][S+:3](C)[O:2][CH:1](CS)[CH3:4] (two become one): broken S3-C4; formed C1-C4, O2-S3; activation energy 43.7 ± 0.6 kcal/mol   energy change -22.3 ± 0.6 kcal/mol

CS[C:1](CO)=[O:2].[SiH4:3] → CS[CH:1](CO)[O:2][SiH3:3] (addition): broken Si3-H4; formed C1-H4, O2-Si3; activation energy 37.6 ± 0.5 kcal/mol   energy change -30.4 ± 0.5 kcal/mol

CSC(=O)C[OH:1].[SiH4:2] → CSC(=O)C[O:1][SiH3:2].[H:3][H:4] (exchange): broken O1-H3, Si2-H4; formed O1-Si2, H3-H4; activation energy 38.4 ± 0.5 kcal/mol   energy change -11.9 ± 0.5 kcal/mol

CSC(=O)[CH2:1]O.[SiH4:2] → CSC(=O)[CH:1](O)[SiH3:2].[H:3][H:4] (exchange): broken C1-H3, Si2-H4; formed C1-Si2, H3-H4; activation energy 76.4 ± 0.5 kcal/mol   energy change +6.9 ± 0.5 kcal/mol